Computed reactions, easiest found (electronic energies, gas phase; reactants and products apart; closed-shell steps only; machine-learned potential)

{
 "reactant": "CC(F)(/C=C/N)CCN",
 "reactions_kj_mol": [
  {
   "product": "C=C(/C=C/N)CCN.F",
   "barrier": 208,
   "reaction_energy": 55,
   "error": 3,
   "type": "loss of hydrogen fluoride"
  },
  {
   "product": "C/C(=C/C=N)CCN.F",
   "barrier": 224,
   "reaction_energy": 49,
   "error": 3,
   "type": "loss of hydrogen fluoride"
  },
  {
   "product": "C[C@]1(F)CCN[C@H]1CN",
   "barrier": 263,
   "reaction_energy": -37,
   "error": 3
  },
  {
   "product": "CC(F)(CC=N)CCN",
   "barrier": 278,
   "reaction_energy": -4,
   "error": 3,
   "type": "[1,3] hydrogen shift"
  },
  {
   "product": "C=CC(C)(F)/C=C/N.N",
   "barrier": 284,
   "reaction_energy": 64,
   "error": 3,
   "type": "loss of ammonia"
  },
  {
   "product": "C=N.CC(C)(F)/C=C/N",
   "barrier": 451,
   "reaction_energy": 88,
   "error": 3
  }
 ]
}

* * *

{
 "reactant": "C#COC(C)P",
 "reactions_kj_mol": [
  {
   "product": "C=C=O.CC=P",
   "barrier": 100,
   "reaction_energy": -81,
   "error": 2,
   "type": "loss of ketene"
  },
  {
   "product": "C=C=O.C=CP",
   "barrier": 127,
   "reaction_energy": -70,
   "error": 2,
   "type": "loss of ketene"
  },
  {
   "product": "C#CO.CC=P",
   "barrier": 216,
   "reaction_energy": 59,
   "error": 2
  }
 ]
}

* * *

{
 "reactant": "PC12CCC(=C(Br)OC1)O2",
 "reactions_kj_mol": [
  {
   "product": "C=C(P)CCC(=O)C(=O)Br",
   "barrier": 110,
   "reaction_energy": -151,
   "error": 3
  },
  {
   "product": "CCC1=C(Br)OCC(=P)O1",
   "barrier": 335,
   "reaction_energy": -74,
   "error": 3
  },
  {
   "product": "CO/C(Br)=C1/CCC(=P)O1",
   "barrier": 352,
   "reaction_energy": -63,
   "error": 3
  },
  {
   "product": "OC1(P)CC=C=C(Br)OC1",
   "barrier": 354,
   "reaction_energy": 53,
   "error": 3
  }
 ]
}

* * *

{
 "reactant": "COCC(=O)C(O)c1ccc(OC)cc1",
 "reactions_kj_mol": [
  {
   "product": "COCC(=O)C=O.COc1ccccc1",
   "barrier": 367,
   "reaction_energy": 95,
   "error": 3
  }
 ]
}

* * *

{
 "reactant": "CNC1=C(CO)CN=N1",
 "reactions_kj_mol": [
  {
   "product": "CNc1n[nH]cc1CO",
   "barrier": 117,
   "reaction_energy": -111,
   "error": 3,
   "type": "[1,5] hydrogen shift"
  },
  {
   "product": "CNC1=NN=CC1CO",
   "barrier": 118,
   "reaction_energy": -44,
   "error": 3,
   "type": "[1,5] hydrogen shift"
  },
  {
   "product": "CNC1=NNC/C1=C/O",
   "barrier": 297,
   "reaction_energy": -21,
   "error": 3,
   "type": "[1,5] hydrogen shift"
  },
  {
   "product": "CNC1=NNC/C1=C\\O",
   "barrier": 323,
   "reaction_energy": -24,
   "error": 3,
   "type": "[1,5] hydrogen shift"
  }
 ]
}

* * *

{
 "reactant": "CCCN1CCC1",
 "reactions_kj_mol": [
  {
   "product": "C=C.C=NCCC",
   "barrier": 251,
   "reaction_energy": 61,
   "error": 9,
   "type": "retro-[2+2] cycloaddition"
  }
 ]
}

* * *

{
 "reactant": "N#CCC(=O)C(N)O",
 "reactions_kj_mol": [
  {
   "product": "N.N#CCC(=O)C=O",
   "barrier": 166,
   "reaction_energy": 76,
   "error": 2,
   "type": "loss of ammonia"
  },
  {
   "product": "N#CCC(=O)C=N.O",
   "barrier": 250,
   "reaction_energy": 66,
   "error": 2,
   "type": "loss of water"
  },
  {
   "product": "N=C1CC(=O)C(N)O1",
   "barrier": 267,
   "reaction_energy": -4,
   "error": 2
  },
  {
   "product": "N#C/C=C(/O)C(N)O",
   "barrier": 281,
   "reaction_energy": 15,
   "error": 2,
   "type": "[1,3] hydrogen shift"
  },
  {
   "product": "N#CC/C(O)=C(\\N)O",
   "barrier": 341,
   "reaction_energy": 31,
   "error": 2,
   "type": "[1,3] hydrogen shift"
  }
 ]
}

* * *

{
 "reactant": "N#C[C@H]1SCCC[C@@H]1Cl",
 "reactions_kj_mol": [
  {
   "product": "Cl.N#CC1=CCCCS1",
   "barrier": 256,
   "reaction_energy": 60,
   "error": 3,
   "type": "loss of hydrogen chloride"
  },
  {
   "product": "N=C=CC(Cl)CCC=S",
   "barrier": 298,
   "reaction_energy": 178,
   "error": 3
  },
  {
   "product": "N#C[C@H]1SCC[C@@H]1CCl",
   "barrier": 339,
   "reaction_energy": 6,
   "error": 3
  },
  {
   "product": "C=CC[C@H](Cl)[C@H](S)C#N",
   "barrier": 344,
   "reaction_energy": 93,
   "error": 3
  },
  {
   "product": "N=C=CSCC/C=C\\Cl",
   "barrier": 356,
   "reaction_energy": 190,
   "error": 3
  },
  {
   "product": "N#C/C=C(\\Cl)CCCS",
   "barrier": 377,
   "reaction_energy": 70,
   "error": 3
  }
 ]
}

* * *

{
 "reactant": "COC1(CNN)C=NCCN1",
 "reactions_kj_mol": [
  {
   "product": "C=O.NNCC1=CNCCN1",
   "barrier": 197,
   "reaction_energy": 47,
   "error": 3,
   "type": "loss of formaldehyde"
  },
  {
   "product": "CO.NNCC1=CN=CCN1",
   "barrier": 241,
   "reaction_energy": 40,
   "error": 3,
   "type": "loss of methanol"
  },
  {
   "product": "CO.NNCC1=C=NCCN1",
   "barrier": 307,
   "reaction_energy": 212,
   "error": 3,
   "type": "loss of methanol"
  }
 ]
}

* * *

{
 "reactant": "C[C@H]1S[C@H](O)C1=O",
 "reactions_kj_mol": [
  {
   "product": "CC(S)C(=O)C=O",
   "barrier": 149,
   "reaction_energy": 0,
   "error": 2
  },
  {
   "product": "CC=C=O.OC=S",
   "barrier": 259,
   "reaction_energy": 83,
   "error": 9,
   "type": "retro-[2+2] cycloaddition"
  },
  {
   "product": "C[C@H]1S[C@]1(O)[C]O",
   "barrier": 327,
   "reaction_energy": 212,
   "error": 2
  },
  {
   "product": "C[C-]1[S+]2C(O)C12O",
   "barrier": 332,
   "reaction_energy": 275,
   "error": 2
  }
 ]
}

* * *

{
 "reactant": "NC(Cl)SN=S.OCCP",
 "reactions_kj_mol": [
  {
   "product": "NC(Cl)SNSPCCO",
   "barrier": 86,
   "reaction_energy": -157,
   "error": 9,
   "type": "addition"
  }
 ]
}

* * *

{
 "reactant": "C=C1C[C@H]([C@@H](O)Cl)O1",
 "reactions_kj_mol": [
  {
   "product": "C=C1CC(C=O)O1.Cl",
   "barrier": 167,
   "reaction_energy": 60,
   "error": 2,
   "type": "loss of hydrogen chloride"
  },
  {
   "product": "CC(=O)CC(Cl)C=O",
   "barrier": 194,
   "reaction_energy": -113,
   "error": 2
  },
  {
   "product": "C=C1C[C@H](Cl)[C@H](O)O1",
   "barrier": 206,
   "reaction_energy": -89,
   "error": 2
  },
  {
   "product": "C=C1C[C@@H](O)[C@H](Cl)O1",
   "barrier": 287,
   "reaction_energy": -74,
   "error": 2
  },
  {
   "product": "C#CC[C@@H](O)[C@@H](O)Cl",
   "barrier": 360,
   "reaction_energy": 29,
   "error": 2
  }
 ]
}